Calculated relative energies of isomers, kcal/mol (electronic energies, gas phase; best shapes found; ±0.6 kcal/mol)

isomer,energy
CC#CC1=C(C)CC(C)O1,0
CC#CC(=O)/C(C)=C\CC,5
C=C1CC(C)OC1=C=CC,6

isomer,energy
CC(C)CC(=O)O[SiH](Cl)Br,0
CC(CCl)CC(=O)O[SiH2]Br,37
CC(/C=C(/O)O[SiH2]Br)CCl,62